Calculated reaction energies (gas phase, no zero-point energy; reactants and products apart; from a machine-learned potential)

Reactant: CNC[Si]1(C)CC1=O
Product: C=[Si](C)CNC.[C-]#[O+]
Reaction energy: -0.07 ± 0.02 eV

Reactant: C[C@]1(F)BN(SCCl)[C@H]1O
Product: CC(F)(BO)/C=N/SCCl
Reaction energy: -0.72 ± 0.03 eV

Reactant: C[C@]1(F)BN(SCCl)[C@H]1O
Product: C/C(F)=[BH-]\[N+](=C/O)SCCl
Reaction energy: 1.05 ± 0.03 eV

Reactant: C[C@]1(F)BN(SCCl)[C@H]1O
Product: C=C1BN(SCCl)C1O.F
Reaction energy: 0.61 ± 0.03 eV

Reactant: C[C@]1(F)BN(SCCl)[C@H]1O
Product: C/C(F)=B\N(CO)SCCl
Reaction energy: 1.26 ± 0.03 eV

Reactant: CN(S)C#CN.O=C=C1COO1
Product: CN(S)C1=C(N)C2(COO2)C1=O
Reaction energy: -3.65 ± 0.04 eV

Reactant: CCCC1=CNO1.O=N/C(Cl)=[NH+]\[O-]
Product: CCCC1=CNO1.O=N/C(Cl)=N\O
Reaction energy: -0.37 ± 0.10 eV

Reactant: CCCC1=CNO1.O=N/C(Cl)=[NH+]\[O-]
Product: CCCC1=CNO1.Cl.O=NC#[N+][O-]
Reaction energy: 0.86 ± 0.10 eV

Reactant: FC#CN1C=C1.O=C=NSC=O
Product: O=CSC(=O)/N=C/C=N/C#CF
Reaction energy: -3.52 ± 0.04 eV

Reactant: C=C1N=C(Cl)CC=C=C1C
Product: CC1=C=CC=C(Cl)N=C1C
Reaction energy: -0.43 ± 0.03 eV

Reactant: C=C1N=C(Cl)CC=C=C1C
Product: CC1=C(C)N=C(Cl)CC#C1
Reaction energy: 0.39 ± 0.03 eV

Reactant: O=C=C=NN=C=S
Product: N#CC(=O)N=C=S
Reaction energy: -2.86 ± 0.02 eV

Reactant: CC(=O)C1(O)NCOCO1
Product: CC(=O)C(=O)OCOCN
Reaction energy: -0.08 ± 0.03 eV

Reactant: CC(=O)C1(O)NCOCO1
Product: CC(=O)C(=O)NCOCO
Reaction energy: -0.33 ± 0.03 eV

Reactant: CC(=O)C1(O)NCOCO1
Product: CC(=O)/C(O)=N/COCO
Reaction energy: 0.00 ± 0.03 eV

Reactant: CC(=O)C1(O)NCOCO1
Product: C[C@]1(O)O[C@]12NCOCO2
Reaction energy: 0.71 ± 0.03 eV

Reactant: CC(=O)C1(O)NCOCO1
Product: CC(=O)C1=NCOCO1.O
Reaction energy: 0.39 ± 0.03 eV

Reactant: CC(=O)C1(O)NCOCO1
Product: C[C@]1(O)N2COCO[C@@]21O
Reaction energy: 1.04 ± 0.03 eV

Reactant: CC(=O)C1(O)NCOCO1
Product: C=NC(O)(OCO)C(C)=O
Reaction energy: 0.36 ± 0.03 eV